Calculated start, saddle point and product (electronic energies, gas phase; ±0.6 kcal/mol)

C=C=C(C)OCCNC → C=C[C-](C)/[O+]=C/CNC ([1,4] hydrogen shift)

22
reactant, positions in Å
C 3.04 -0.83 -0.84
C 2.22 0.18 -0.74
C 1.44 1.24 -0.66
C 1.80 2.59 -1.19
O 0.20 1.23 -0.09
C -0.22 -0.01 0.45
C -1.63 0.17 0.95
N -2.13 -1.06 1.54
C -2.56 -2.04 0.54
H 3.02 -1.50 -1.70
H 3.77 -1.05 -0.06
H 1.80 3.32 -0.38
H 2.79 2.56 -1.64
H 1.07 2.91 -1.93
H 0.45 -0.30 1.27
H -0.16 -0.78 -0.32
H -2.25 0.53 0.12
H -1.63 0.95 1.72
H -2.90 -0.85 2.15
H -3.25 -1.62 -0.20
H -3.05 -2.87 1.04
H -1.70 -2.44 0.01

22
transition state, 43.0 kcal/mol above the reactant
C 2.71 -0.84 -0.81
C 1.60 -0.10 -0.63
C 1.29 1.23 -0.46
C 1.92 2.44 -1.03
O 0.12 1.43 0.18
C -0.31 0.26 0.78
C -1.79 0.22 0.99
N -2.20 -1.13 1.35
C -2.28 -2.02 0.20
H 2.67 -1.81 -1.29
H 3.67 -0.53 -0.41
H 2.42 3.02 -0.26
H 2.66 2.14 -1.78
H 1.17 3.07 -1.50
H 0.31 -0.07 1.61
H 0.47 -0.57 -0.30
H -2.29 0.58 0.08
H -2.07 0.89 1.81
H -3.09 -1.09 1.81
H -2.93 -1.63 -0.60
H -2.66 -2.99 0.51
H -1.29 -2.17 -0.22

22
product, +27.6 kcal/mol relative to the reactant
C 3.58 -0.45 -0.14
C 2.34 -0.22 0.37
C 1.37 0.59 -0.24
C 1.60 1.47 -1.42
O 0.11 0.63 0.20
C -0.43 -0.19 1.11
C -1.86 0.06 1.43
N -2.73 -0.94 0.81
C -2.84 -0.78 -0.63
H 4.31 -1.01 0.42
H 3.87 -0.08 -1.12
H 2.56 1.98 -1.33
H 1.62 0.89 -2.35
H 0.81 2.20 -1.50
H 0.05 -1.14 1.29
H 2.09 -0.64 1.34
H -2.10 1.08 1.11
H -2.01 -0.01 2.51
H -3.65 -0.87 1.23
H -3.14 0.23 -0.93
H -3.55 -1.50 -1.03
H -1.87 -0.98 -1.09

Bond lengths, start to saddle to product (Å; atoms in order): C6–H16 1.09, 1.57, 2.57; C2–H16 2.60, 1.27, 1.08


C/C=C1\OC(=O)C(O)O1 → CCC(=O)OC(=O)C=O

15
reactant, positions in Å
C -1.94 -1.73 -0.49
C -0.93 -0.80 -1.07
C 0.00 -0.19 -0.35
O 0.14 -0.32 1.01
C 1.17 0.46 1.43
O 1.53 0.53 2.56
C 1.69 1.22 0.21
O 1.52 2.59 0.30
O 0.97 0.64 -0.85
H -2.95 -1.37 -0.67
H -1.81 -1.85 0.58
H -1.87 -2.72 -0.95
H -0.92 -0.60 -2.13
H 2.75 1.05 0.06
H 0.60 2.79 0.52

15
transition state, 41.1 kcal/mol above the reactant
C -2.07 -0.66 -0.26
C -0.77 -0.29 -0.92
C 0.47 -0.69 -0.42
O 0.56 -0.96 0.94
C 1.49 -0.03 1.40
O 1.97 -0.07 2.48
C 1.66 1.03 0.32
O 0.63 1.75 0.08
O 1.58 -0.35 -0.92
H -2.82 0.10 -0.46
H -1.95 -0.76 0.82
H -2.45 -1.61 -0.64
H -0.77 -0.10 -1.98
H 2.65 1.41 0.10
H -0.22 0.94 -0.36

15
product, -9.1 kcal/mol relative to the reactant
C -2.04 -1.17 -0.25
C -1.14 -0.18 -0.99
C 0.28 -0.21 -0.53
O 0.36 -0.11 0.85
C 1.58 0.26 1.34
O 2.07 -0.26 2.30
C 2.20 1.51 0.71
O 1.54 2.32 0.13
O 1.26 -0.32 -1.20
H -3.05 -1.12 -0.65
H -2.08 -0.93 0.81
H -1.68 -2.19 -0.36
H -1.12 -0.38 -2.06
H 3.27 1.62 0.91
H -1.50 0.84 -0.84

Bond lengths, start to saddle to product (Å; atoms in order): C7–O9 1.41, 1.85, 2.80; O8–H15 0.96, 1.25, 3.52; C2–H15 4.22, 1.46, 1.09


CCCC(N)(CCl)SC → CCCC(=N)CCl.CS (loss of methanethiol)

23
reactant, positions in Å
C 2.57 -1.05 0.39
C 1.09 -1.41 0.51
C 0.19 -0.18 0.69
C -0.51 0.35 -0.56
N -1.40 -0.66 -1.07
C 0.44 0.83 -1.67
Cl 1.12 -0.46 -2.69
S -1.35 1.97 -0.16
C -2.40 1.50 1.23
H 3.18 -1.95 0.28
H 2.76 -0.42 -0.48
H 2.91 -0.52 1.28
H 0.96 -2.05 1.38
H 0.76 -1.98 -0.35
H -0.60 -0.42 1.41
H 0.76 0.65 1.13
H -1.92 -0.33 -1.87
H -2.06 -0.95 -0.36
H 1.27 1.38 -1.23
H -0.10 1.49 -2.35
H -3.08 2.32 1.39
H -2.98 0.61 1.00
H -1.82 1.34 2.14

23
transition state, 43.5 kcal/mol above the reactant
C 2.58 -1.32 0.40
C 1.17 -1.87 0.49
C 0.07 -0.81 0.64
C -0.42 -0.11 -0.59
N -1.68 -0.13 -0.89
C 0.50 0.54 -1.57
Cl 1.09 -0.76 -2.68
S -1.42 2.72 -0.54
C -2.28 2.36 1.02
H 3.30 -2.13 0.37
H 2.74 -0.72 -0.49
H 2.81 -0.70 1.27
H 1.10 -2.51 1.37
H 0.95 -2.50 -0.38
H -0.80 -1.24 1.13
H 0.43 -0.01 1.29
H -2.00 0.78 -1.33
H -2.32 -0.58 -0.25
H 1.36 0.99 -1.09
H -0.02 1.26 -2.18
H -3.32 2.67 0.97
H -2.27 1.29 1.26
H -1.80 2.89 1.84

23
product, +11.5 kcal/mol relative to the reactant
C 2.85 -1.48 0.60
C 1.49 -2.16 0.63
C 0.33 -1.25 1.07
C -0.30 -0.38 0.02
N -1.54 -0.40 -0.29
C 0.56 0.61 -0.73
Cl 1.21 -0.13 -2.22
S -2.49 2.54 -2.05
C -2.93 2.97 -0.35
H 3.63 -2.21 0.40
H 2.92 -0.72 -0.17
H 3.07 -1.02 1.57
H 1.53 -2.99 1.33
H 1.26 -2.59 -0.35
H -0.47 -1.86 1.50
H 0.69 -0.60 1.88
H -2.32 1.23 -1.82
H -2.03 -1.11 0.25
H 1.41 0.94 -0.14
H -0.05 1.46 -1.05
H -3.06 4.04 -0.32
H -3.85 2.48 -0.05
H -2.13 2.69 0.34

Bond lengths, start to saddle to product (Å; atoms in order): C4–S8 1.87, 3.01, 4.20; N5–H17 1.01, 1.06, 2.37; S8–H17 2.92, 2.17, 1.34